Lowest calculated barriers found (electronic energies, gas phase; products apart; closed-shell steps only; from a machine-learned potential, ±3 kJ/mol)

{
  "reactant": "CC[C@@]1(C)C=NC(=S)[C@H]1F",
  "reactions_kj_mol": [
    {
      "product": "CC/C(C)=C/N=C1/SC1F",
      "barrier": 237,
      "reaction_energy": 109,
      "type": "[1,5] shift of a group"
    },
    {
      "product": "C=C.CC1=CNC(=S)C1F",
      "barrier": 253,
      "reaction_energy": 78,
      "type": "loss of ethylene"
    },
    {
      "product": "C=C(/C=N\\C(S)=C/F)CC",
      "barrier": 257,
      "reaction_energy": 113
    },
    {
      "product": "CCC1(C)C=NC(S)=C1F",
      "barrier": 292,
      "reaction_energy": 18,
      "type": "[1,3] hydrogen shift"
    }
  ]
}